Calculated reactions, lowest barriers found (electronic energies, gas phase; reactants and products apart; closed-shell steps only; machine-learned potential)

Reactions of C=CC(=C)C=S.N=C1CN1O
* C=C/C(=C\[S-])CNC1=[N+](O)C1, Ea = 77 ± 3 kJ/mol   reaction energy 26 ± 3 kJ/mol  (addition)
* ON1CC12CC(C=S)=CCN2, Ea = 85 ± 3 kJ/mol   reaction energy -213 ± 3 kJ/mol  ([4+2] cycloaddition)
* C=CC(C=S)CON1CC1=N, Ea = 193 ± 3 kJ/mol   reaction energy -40 ± 3 kJ/mol  (addition)
* C=C/C(=C/S)CC1C(=N)N1O, Ea = 196 ± 3 kJ/mol   reaction energy -109 ± 3 kJ/mol  (addition)


Reactions of CN=C=C=NN.N=C(N)OCO
* C/N=C(/[C]NN)NC(=N)OCO, Ea = 162 ± 4 kJ/mol   reaction energy -35 ± 4 kJ/mol  (addition)


Reactions of OC1CN=CC(=C=S)S1
* O=CCN/C=C(\[S-])C#[S+], Ea = 196 ± 3 kJ/mol   reaction energy 64 ± 3 kJ/mol
* O=CC/N=C\C(=S)C=S, Ea = 212 ± 3 kJ/mol   reaction energy 63 ± 3 kJ/mol
* O=CC/N=C\C(S)=C=S, Ea = 220 ± 3 kJ/mol   reaction energy 59 ± 3 kJ/mol
* C=NC=C=C=S.OC=S, Ea = 233 ± 3 kJ/mol   reaction energy 175 ± 3 kJ/mol  (retro-[4+2] cycloaddition)
* O[C@@H]1CN=C[C@]12SC2=S, Ea = 261 ± 9 kJ/mol   reaction energy -15 ± 3 kJ/mol
* OC1C=NC=C(C=S)S1, Ea = 262 ± 3 kJ/mol   reaction energy -33 ± 3 kJ/mol  ([1,5] hydrogen shift)
* C=NCC(=C=S)SC=O, Ea = 262 ± 3 kJ/mol   reaction energy 47 ± 3 kJ/mol


Reactions of CCC1(O)CNSCS1
* CCC(=O)CNSCS, Ea = 204 ± 3 kJ/mol   reaction energy 32 ± 3 kJ/mol
* CC/C(O)=C/NSCS, Ea = 273 ± 3 kJ/mol   reaction energy 65 ± 3 kJ/mol
* C/C=C1/CNSCS1.O, Ea = 321 ± 3 kJ/mol   reaction energy 65 ± 3 kJ/mol  (loss of water)
* CCC(O)(C=N)SCS, Ea = 342 ± 3 kJ/mol   reaction energy 26 ± 3 kJ/mol
* CC.O=C1CNSCS1, Ea = 402 ± 3 kJ/mol   reaction energy 53 ± 3 kJ/mol  (loss of ethane)


Reactions of CC(C)(N)C#CC1(C)CCO1
* C=C(C)C#CC(C)(C)N.C=O, Ea = 231 ± 9 kJ/mol   reaction energy 38 ± 3 kJ/mol  (retro-[2+2] cycloaddition)
* C=C.CC(=O)C#CC(C)(C)N, Ea = 271 ± 3 kJ/mol   reaction energy 16 ± 3 kJ/mol  (retro-[2+2] cycloaddition)
* C#CC1(C)CCO1.CC(C)=N, Ea = 298 ± 3 kJ/mol   reaction energy 82 ± 3 kJ/mol


Reactions of N[C@@H]1CO[C@@]1([SiH3])N=O
* NC1CO/C1=N/O[SiH3], Ea = 85 ± 2 kJ/mol   reaction energy -171 ± 2 kJ/mol  ([1,3] shift of a group)
* N[C@@H]1CO[C@@]12NO[SiH2]2, Ea = 190 ± 2 kJ/mol   reaction energy -120 ± 2 kJ/mol
* NC(C[O-])C([SiH3])=[N+]=O, Ea = 200 ± 9 kJ/mol   reaction energy 135 ± 9 kJ/mol  (ring opening)


Reactions of FCN=C=C1CN1
* C=C([NH-])C#[N+]CF, Ea = 145 ± 9 kJ/mol   reaction energy 55 ± 2 kJ/mol  (ring opening)
* C=N[C]C1=NC1.F, Ea = 224 ± 2 kJ/mol   reaction energy 113 ± 2 kJ/mol  (loss of hydrogen fluoride)
* FC/N=C1/C2CN12, Ea = 256 ± 2 kJ/mol   reaction energy -12 ± 2 kJ/mol
* NCC#C/N=C/F, Ea = 269 ± 2 kJ/mol   reaction energy -88 ± 2 kJ/mol
* FC/N=C/C1=NC1, Ea = 389 ± 9 kJ/mol   reaction energy -76 ± 2 kJ/mol  ([1,3] hydrogen shift)


Reactions of C[C@@H]1OC[C@@H](N)C(=O)[C@H]1C
* C=C(N)C(=O)[C@@H](C)[C@H](C)O, Ea = 291 ± 3 kJ/mol   reaction energy 19 ± 3 kJ/mol
* C/C=C/C.NC1COC1=O, Ea = 317 ± 3 kJ/mol   reaction energy 121 ± 3 kJ/mol
* C.CC1=COCC(N)C1=O, Ea = 432 ± 3 kJ/mol   reaction energy 62 ± 3 kJ/mol  (loss of methane)


Reactions of CCC(=O)B(C)N(C)COC
* C/C=C(/O)B(C)N(C)COC, Ea = 276 ± 3 kJ/mol   reaction energy 34 ± 3 kJ/mol  ([1,3] hydrogen shift)
* C/C=C(\O)B(C)N(C)COC, Ea = 292 ± 3 kJ/mol   reaction energy 26 ± 3 kJ/mol  ([1,3] hydrogen shift)


Reactions of C=C(Cl)B(CC)SO
* C=C(CC)B(Cl)SO, Ea = 172 ± 2 kJ/mol   reaction energy -107 ± 2 kJ/mol
* C=C.C=C(Cl)BSO, Ea = 201 ± 2 kJ/mol   reaction energy 138 ± 2 kJ/mol  (loss of ethylene)
* C#CB(CC)SO.Cl, Ea = 243 ± 3 kJ/mol   reaction energy 96 ± 2 kJ/mol  (loss of hydrogen chloride)
* C=C(Cl)SB(O)CC, Ea = 277 ± 2 kJ/mol   reaction energy -182 ± 2 kJ/mol
* C=C(Cl)B(O)SCC, Ea = 318 ± 2 kJ/mol   reaction energy -188 ± 2 kJ/mol


Reactions of C/C(=C/N(C)F)CN
* C/N=C/C(C)=C/N.F, Ea = 112 ± 2 kJ/mol   reaction energy -187 ± 2 kJ/mol  (loss of hydrogen fluoride)
* C/N=C/C(C)=C\N.F, Ea = 121 ± 3 kJ/mol   reaction energy -193 ± 2 kJ/mol  (loss of hydrogen fluoride)
* C=N/C=C(/C)CN.F, Ea = 157 ± 3 kJ/mol   reaction energy -144 ± 2 kJ/mol  (loss of hydrogen fluoride)


Reactions of C#CC1NCN1C
* C=C=CNCN=C, Ea = 161 ± 2 kJ/mol   reaction energy -61 ± 2 kJ/mol
* C#CC=N.C=NC, Ea = 170 ± 9 kJ/mol   reaction energy 16 ± 2 kJ/mol  (retro-[2+2] cycloaddition)
* C#C/C=N\C.C=N, Ea = 204 ± 9 kJ/mol   reaction energy 18 ± 2 kJ/mol  (retro-[2+2] cycloaddition)
* C[N+]12C=[C-]C1NC2, Ea = 229 ± 2 kJ/mol   reaction energy 198 ± 2 kJ/mol  (ring closure (ring of 4))
* CN1C[NH+]2C=[C-]C12, Ea = 256 ± 2 kJ/mol   reaction energy 238 ± 2 kJ/mol  (ring closure (ring of 4))